Isomers by computed energy, kcal/mol (gas phase, electronic energies; best shapes found)

CC1NNCCC1=S  0.0
C/C=C(\S)CCN=N  11.0 ± 0.6
C/C=N/NCCC=S  12.3 ± 0.6
C[C@@H]1NN2CC[C@@]12S  29.5 ± 0.6
CC1N[NH2+]CC=C1[S-]  35.9 ± 0.6
CC1=C([S-])CC[NH2+]N1  38.5 ± 0.6

ClCCCc1ccco1  0.0
C=C=CC(=O)CCCCl  26.2 ± 0.6
ClC[C@@H]1C[C@]12C=CCO2  31.3 ± 0.6
O/C=C\C=C=CCCCl  37.0 ± 0.7

SCCC(Cl)c1cccs1  0.0
Cl[C@@H]1CCS[C@]12CC=CS2  1.9 ± 0.7
Cl[C@@H]1CCS[C@@]12CC=CS2  4.3 ± 0.7
SCC/C(Cl)=C1/C=CCS1  13.7 ± 0.7
SC[C@@H]1[C@@H](Cl)[C@]12C=CCS2  31.8 ± 0.7
Cl[C@@H]1CCS[C@@H]2C=C[C@@H]1S2  65.4 ± 0.7

CSCC(=O)CC=N  0.0
CS/C=C(\O)CC=N  4.0 ± 0.6
CS/C=C1/CC(N)O1  14.4 ± 0.6

COCCC(Cl)c1ccco1  0.0
COCC/C=C1/C=CC(Cl)O1  11.4 ± 0.8
COCC/C(Cl)=C1/C=CCO1  14.8 ± 0.8
COCCC(Cl)C=C=CC=O  31.0 ± 0.8
COC[C@@H]1[C@H](Cl)[C@@]12C=CCO2  34.3 ± 0.8

CC(=O)OCC(C)Cl  0.0
CCC(Cl)OC(C)=O  0.0
CC(=O)CCC(O)Cl  7.3 ± 0.6
C=C(O)OC(Cl)CC  26.6 ± 0.6

CC[C@@H]1C(=O)CC[C@@H]1S  0.0
CC[C@@H]1C(=O)CC[C@H]1S  0.2 ± 0.6
C=C1S[C@@](C)(O)[C@@H]1CC  21.2 ± 0.6
C=C(O)C(CC)C(=C)S  27.1 ± 0.6

C#CCC(Cl)CC[N+](=O)[O-]  0.0
C#CCC(Cl)CCON=O  4.0 ± 0.7
C#C[C@@H]1ON(O)CC[C@H]1Cl  10.9 ± 0.7
C#C[C@@H]1ON(O)CC[C@@H]1Cl  11.6 ± 0.8

CCCC(Cl)[SiH2]F  0.0
FCCCC[SiH2]Cl  13.8 ± 0.5
FCCCC([SiH3])Cl  52.7 ± 0.5

C=C(CC[O-])C(C)C  0.0
C=C([CH-]CO)C(C)C  5.6 ± 0.3
[CH-]=C(CCO)C(C)C  18.0 ± 0.3
CC(C)[C-]1CCOC1  20.7 ± 0.3
C=C(C[CH-]O)C(C)C  35.7 ± 0.3